[R]C1=NNCC1: computed barriers against R (electronic energies, gas phase; closed-shell steps only; lowest routes found)

R = fluoro: FC1=NNCC1 → C=CC(F)N=N

| R | barrier (kcal/mol) | reaction energy (kcal/mol) |
|---|---|---|
| ethynyl | 84.1 ± 0.5 | 27.2 ± 0.5 |
| 4-(trifluoromethyl)phenyl | 85.4 ± 1.1 | 28.4 ± 1.1 |
| tert-butyl | 86.0 ± 0.7 | 25.4 ± 0.6 |
| methoxymethyl | 84.7 ± 0.6 | 23.9 ± 0.6 |
| 2-furyl | 84.2 ± 0.7 | 28.3 ± 0.7 |
| methoxycarbonyl | 81.1 ± 0.6 | 26.6 ± 0.6 |
| cyclobutyl | 85.7 ± 0.6 | 25.2 ± 0.6 |
| phenyl | 85.4 ± 0.8 | 28.1 ± 0.8 |
| hydroxymethyl | 84.8 ± 0.5 | 24.5 ± 0.5 |
| propynyl | 84.2 ± 0.6 | 27.2 ± 0.6 |
| cyano | 84.0 ± 0.6 | 26.1 ± 0.5 |
| trifluoromethyl | 84.5 ± 0.7 | 21.9 ± 0.6 |
| isopropyl | 85.2 ± 0.6 | 24.4 ± 0.6 |
| fluoro | 87.7 ± 0.5 | 23.2 ± 0.4 |
| fluoromethyl | 83.9 ± 0.5 | 25.9 ± 0.5 |
| carboxy | 82.4 ± 0.6 | 28.1 ± 0.6 |
| benzyl | 85.3 ± 0.8 | 24.5 ± 0.8 |
| difluoromethyl | 84.1 ± 0.6 | 25.8 ± 0.6 |
| aminomethyl | 84.5 ± 0.5 | 23.3 ± 0.5 |
| 4-methylphenyl | 94.9 ± 0.8 | 28.2 ± 0.8 |
| dimethylamino | 87.7 ± 0.6 | 29.0 ± 0.6 |